Loss of chloride, calculated barrier (electronic energies, gas phase; relative to the pair in contact; ±0.6 kcal/mol)

barrier in kcal/mol
C=[N+]([O-])[O-].CC(Cl)CF>>C/C=C/F.C=[N+]([O-])O.[Cl-]  33
C=[N+]([O-])[O-].CC(Cl)CF>>C=CCF.C[N+](=O)[O-].[Cl-]  33
C=[N+]([O-])[O-].CC(Cl)CF>>C=CCF.C=[N+]([O-])O.[Cl-]  31
C=[N+]([O-])[O-].CC(Cl)CF>>C/C=C\F.C=[N+]([O-])O.[Cl-]  31
C=[N+]([O-])[O-].CC(Cl)CF>>C/C=C\F.C[N+](=O)[O-].[Cl-]  32